Easiest reactions found, calculated (gas phase, electronic energies; relative to separate molecules; products apart, ions in contact; closed-shell steps only)

reaction, barrier, reaction energy (kcal/mol)
C[C@@H]1S[C@@H]1C(C)(C)N>>C/C=C(/S)C(C)(C)N,58.3 ± 2.1,7.5 ± 0.6
C[C@@H]1S[C@@H]1C(C)(C)N>>C/C(S)=C\C(C)(C)N,60.2 ± 2.1,4.5 ± 0.6
C[C@@H]1S[C@@H]1C(C)(C)N>>C=CC(S)C(C)(C)N,61.3 ± 0.6,5.8 ± 0.6
C=C(S)C(=O)C(C)=O>>C=C1SC(C)(O)C1=O,34.5 ± 0.6,2.6 ± 0.6
C=C(S)C(=O)C(C)=O>>CC(=O)C1(O)CC1=S,36.4 ± 0.6,25.1 ± 0.6
C=C(S)C(=O)C(C)=O>>CC(=O)C(=O)C(C)=S,63.1 ± 0.6,0.1 ± 0.6
C=C(S)C(=O)C(C)=O>>C=C(O)C(=O)C(=C)S,72.1 ± 0.6,10.8 ± 0.6
C=C(S)C(=O)C(C)=O>>CC1OCC(=S)C1=O,76.2 ± 0.6,5.8 ± 0.6
C#CCOC(=C)N(C)N>>C=C=CCC(=O)N(C)N,25.6 ± 0.6,-36.6 ± 0.6
C#CCOC(=C)N(C)N>>C#CCO/C(C)=[N+](\C)[NH-],43.0 ± 0.6,13.9 ± 0.6
C#CCOC(=C)N(C)N>>C#CCO.C#CN(C)N,83.0 ± 0.6,39.8 ± 0.6
C/N=C/SSC.CC(O)(Cl)CO>>C/[NH+]=C/SSC.CC(=O)CO.[Cl-],8.5 ± 0.8,-3.3 ± 0.8
C/N=C/SSC.CC(O)(Cl)CO>>C/N=C/OCC(C)(O)Cl.CSS,55.1 ± 0.8,1.5 ± 0.9
C/C=C/O/C(O)=N/CC>>CCC=O.CCN=C=O,37.6 ± 0.6,-8.6 ± 0.6
C/C=C/O/C(O)=N/CC>>C/C=C/O.CCN=C=O,44.7 ± 0.7,0.1 ± 0.6
C/C=C/O/C(O)=N/CC>>C.C=NC(=O)O/C=C/C,57.0 ± 0.7,8.6 ± 0.6
C/C=C/O/C(O)=N/CC>>CCN1C(=O)OCC1C,71.3 ± 0.6,-35.1 ± 0.6
C=C(C)C(S)C=O>>C=C(C)[C@@H]1S[C@@H]1O,38.3 ± 0.5,3.5 ± 0.5
C=C(C)C(S)C=O>>CC1(C)SC1C=O,48.6 ± 0.5,-7.0 ± 0.5
C=C(C)C(S)C=O>>C=C1C[C@@H](O)[C@@H]1S,61.6 ± 0.5,13.4 ± 0.5
C=C(C)C(S)C=O>>C=C1C[C@@H](O)[C@H]1S,61.6 ± 0.5,12.4 ± 0.5
C=C(C)C(S)C=O>>C=C(C)/C(S)=C\O,70.5 ± 0.5,2.7 ± 0.5
C=C(C)C(S)C=O>>C=C(C)C=S.C=O,71.5 ± 0.5,23.7 ± 0.5
C=C(C)C(S)C=O>>C=C1COCC1S,78.2 ± 2.1,4.0 ± 0.5
NCC1=CC(=C=O)C1Cl>>NC/C(C=C=C=O)=C\Cl,33.1 ± 0.7,0.3 ± 0.7
NCC1=CC(=C=O)C1Cl>>NCC1=CC(C(=O)Cl)=C1,44.5 ± 0.6,17.0 ± 0.6
NCC1=CC(=C=O)C1Cl>>NCC1=CC(C=O)=C1Cl,71.8 ± 0.7,25.1 ± 0.6
NCC1=CC(=C=O)C1Cl>>O=C=C1C[C@@]2(CN2)[C@@H]1Cl,79.8 ± 0.7,7.1 ± 0.6
NCC1=CC(=C=O)C1Cl>>O=CC1=C[C@@]2(CN2)[C@@H]1Cl,84.7 ± 0.7,7.4 ± 0.6
C/C=C/C1C=C1.N[C@@H](F)[C@H]1C=N1>>C/C=C/[C@@H]1C[C@H]1[C@@H]1N=C1[C@@H](N)F,17.6 ± 0.8,-50.8 ± 0.8
C/C=C/C1C=C1.N[C@@H](F)[C@H]1C=N1>>CC[C@H](C1C=C1)[C@@H]1N=C1[C@@H](N)F,32.7 ± 0.8,-22.2 ± 0.8
CCC/C=C(\C)ON>>C=C=CCCC.NO,83.6 ± 0.6,32.0 ± 0.6
O=C(S)ON1CC1S>>OC(=S)ON1CC1S,35.5 ± 0.6,6.6 ± 0.6
O=C(S)ON1CC1S>>C=NC=S.O=C(O)S,36.9 ± 0.6,-33.3 ± 0.6
O=C(S)ON1CC1S>>O=C(S)OC/N=C\S,38.2 ± 0.6,-48.0 ± 0.6
O=C(S)ON1CC1S>>O=C=S.ON1CC1S,39.8 ± 0.6,-1.6 ± 0.6
O=C(S)ON1CC1S>>O[C@@]1(S)ON2C[C@@H]2S1,40.9 ± 0.6,12.4 ± 0.6
O=C(S)ON1CC1S>>O=C(S)ONCC=S,41.0 ± 0.6,-10.1 ± 0.6
O=C(S)ON1CC1S>>O=C(O)S.SC1C=N1,41.3 ± 0.6,-10.9 ± 0.6
CCCC(N)(Cl)CCC>>CCCC(=N)CCC.Cl,20.4 ± 0.6,17.5 ± 0.6
CCCC(N)(Cl)CCC>>CCCC(N)(CC)CCl,62.5 ± 0.6,5.8 ± 0.6
CCCC(N)(Cl)CCC>>CC/C=C(/Cl)CCC.N,84.1 ± 0.6,20.9 ± 0.6
C#CN1CCNC(=S)C1>>C#CN1CCN=C(S)C1,36.3 ± 0.6,10.1 ± 0.6
C#CN1CCNC(=S)C1>>C#CN1C=C(S)NCC1,57.9 ± 0.6,12.7 ± 0.6
C#CN1CCNC(=S)C1>>C=C=[N+]1CCN=C([S-])C1,59.6 ± 0.7,36.5 ± 0.6
C#CN1CCNC(=S)C1>>C#CNCC(=S)NC=C,75.7 ± 0.6,10.3 ± 0.6